Lowest calculated barriers found (gas phase, electronic energies; products apart; closed-shell steps only; from a machine-learned potential)

# C=NCOC1(Cl)CN=C1N

| product | barrier (kcal/mol) | reaction energy (kcal/mol) | kind |
|---|---|---|---|
| N=C1N2CNCOC1(Cl)C2 | 37 ± 1 | -4 ± 1 |  |
| C=NCO/C(Cl)=C(\N)N=C | 42 ± 1 | 8 ± 1 | ring opening |
| C=NCO/C(Cl)=C(/N)N=C | 44 ± 1 | 8 ± 1 | ring opening |
| N[C@]12CNCO[C@@]1(Cl)C=N2 | 48 ± 1 | -9 ± 1 |  |
| C=NC=O.NC1=C(Cl)CN1 | 59 ± 1 | 18 ± 1 |  |
| N[C@]12CN=CO[C@@]1(Cl)CN2 | 61 ± 1 | -17 ± 1 |  |
| C=NCOC1=CN=C1N.Cl | 65 ± 1 | 50 ± 1 | loss of hydrogen chloride |

---

# CC1=C2PCOC1=CCC2F

| product | barrier (kcal/mol) | reaction energy (kcal/mol) | kind |
|---|---|---|---|
| C[C@H]1[C@@]23PCO[C@@]12C=C[C@@H]3F | 26 ± 1 | -45 ± 1 |  |
| C[C@]12P3CO[C@]14CC[C@H](F)[C@@]342 | 30 ± 1 | -47 ± 1 |  |
| C[C@H]1C2=CC[C@H](F)C1=PCO2 | 31 ± 1 | -22 ± 1 | [1,3] hydrogen shift |
| C=O.CC1=C=CCC(F)C1=P | 31 ± 1 | 8 ± 1 | retro-[4+2] cycloaddition |
| CC1=C2CCC(F)C1=PCO2 | 34 ± 1 | -9 ± 1 | [1,5] hydrogen shift |
| C[C@]12C3=CC[C@@H](F)[C@H]1P2CO3 | 39 ± 1 | -47 ± 1 |  |
| CC1=C2OCPC1=CCC2F | 42 ± 1 | 2 ± 1 | [1,5] shift of a group |
| CC1=C2CCC(F)=C1PCO2 | 51 ± 1 | 3 ± 1 | [1,5] hydrogen shift |

---

# CC[C@H]1C(=O)[C@@]1(C)N

| product | barrier (kcal/mol) | reaction energy (kcal/mol) | kind |
|---|---|---|---|
| CC/C=C(/[O-])C(C)=[NH2+] | 14 ± 1 | -4 ± 1 | ring opening |
| CC/C(C=O)=C(/C)N | 65 ± 1 | -32 ± 1 |  |

---

# C=N[C@]1(/N=C/C(C)=O)C[C@@H]1N

| product | barrier (kcal/mol) | reaction energy (kcal/mol) | kind |
|---|---|---|---|
| C/N=C(CC=N)\N=C\C(C)=O | 43 ± 1 | -15 ± 1 |  |
| C/N=C1/CC1N.CC(=O)C#N | 54 ± 1 | 22 ± 1 |  |
| C=NC(C)(C=N)/N=C/C(C)=O | 56 ± 1 | -10 ± 1 |  |
| CC(=O)/C=N/[C@@]12C[C@@H]1NCN2 | 57 ± 1 | -8 ± 1 |  |

---

# CC(C)(O)OC=O

| product | barrier (kcal/mol) | reaction energy (kcal/mol) | kind |
|---|---|---|---|
| CC(C)=O.O=CO | 19 ± 1 | 10 ± 1 | loss of formic acid |
| C=C(C)O.O=CO | 43 ± 1 | 21 ± 1 | loss of formic acid |

---

# ClC1=COPC1

| product | barrier (kcal/mol) | reaction energy (kcal/mol) | kind |
|---|---|---|---|
| ClC1C=[O+][P-]C1 | 47 ± 1 | 27 ± 2 | hydrogen shift |
| O=CC1(Cl)CP1 | 54 ± 1 | 15 ± 1 | [1,3] shift of a group |
| ClC12COP1C2 | 64 ± 1 | 14 ± 1 |  |
| ClCC1=[PH]2OC12 | 91 ± 1 | 19 ± 1 |  |

---

# C[C@H]1C=CO[C@H](C#CO)S1

| product | barrier (kcal/mol) | reaction energy (kcal/mol) | kind |
|---|---|---|---|
| C/C=C/C=O.OC#CC=S | 29 ± 1 | 18 ± 1 | retro-[4+2] cycloaddition |
| C[C@@H]1SC=C=C(O)[C@@H]1C=O | 30 ± 1 | -12 ± 1 | [3,3] sigmatropic shift |
| CC(=S)/C=C\OC=C=CO | 37 ± 1 | 2 ± 1 |  |
| CC(S)/C=C\OC=C=C=O | 48 ± 1 | -8 ± 1 |  |
| CC(/C=C\O)SC=C=C=O | 53 ± 1 | -14 ± 1 |  |
| C[C@@H]1S[C@@H]2OC[C@H]1C2=C=O | 59 ± 1 | -36 ± 1 |  |
| C[C@H]1C=CO[C@H](C=C=O)S1 | 61 ± 1 | -33 ± 1 |  |

---

# C=C([SiH3])C(=O)CC

| product | barrier (kcal/mol) | reaction energy (kcal/mol) | kind |
|---|---|---|---|
| C=C=C(CC)O[SiH3] | 37 ± 1 | 6 ± 1 | [1,3] shift of a group |
| CC1([SiH3])CCC1=O | 68 ± 2 | 4 ± 1 |  |
| C=C([SiH3])/C(O)=C/C | 72 ± 1 | 11 ± 1 | [1,3] hydrogen shift |
| C[C@H]1C[C@@H]([SiH3])C1=O | 78 ± 1 | 3 ± 1 |  |

---

# C=C(CCN)OCC

| product | barrier (kcal/mol) | reaction energy (kcal/mol) | kind |
|---|---|---|---|
| C=C(C)OCC.C=N | 51 ± 1 | 22 ± 1 |  |
| C=C.CC(=O)CCN | 51 ± 1 | 7 ± 1 | loss of ethylene |
| C=CC(=C)OCC.N | 68 ± 1 | 13 ± 1 | loss of ammonia |
| C=C.C=C(O)CCN | 72 ± 1 | 19 ± 1 | loss of ethylene |
| C=C=CCN.CCO | 84 ± 1 | 35 ± 1 | loss of ethanol |

---

# CC#CO/C(O)=C\F

| product | barrier (kcal/mol) | reaction energy (kcal/mol) | kind |
|---|---|---|---|
| CC=C=O.O=C=CF | 29 ± 1 | -10 ± 1 |  |

---

# C[N+](C)=C=CC(C)(C)C

| product | barrier (kcal/mol) | reaction energy (kcal/mol) | kind |
|---|---|---|---|
| [CH2+]C(C)(C)C[C]N(C)C | 66 ± 1 | 64 ± 2 | [1,3] hydrogen shift |
| C#C[N+](C)(C)CC(C)C | 70 ± 1 | 29 ± 1 |  |

---

# NOC1C=NCCC1

| product | barrier (kcal/mol) | reaction energy (kcal/mol) | kind |
|---|---|---|---|
| C1CN[C@H]2NO[C@H]2C1 | 65 ± 1 | 8 ± 1 |  |